Calculated start, saddle point and product (gas phase, electronic energies; machine-learned potential, ±0.8 kcal/mol)

CC(O)C(=O)N(C)COC=O → CC(OC=O)C(=O)N(C)CO

Reactant (Å):
C 1.28 -2.06 -1.98
C 0.88 -1.19 -0.82
O 1.99 -0.38 -0.48
C -0.32 -0.31 -1.18
O -0.69 -0.18 -2.33
N -0.94 0.37 -0.15
C -1.94 1.38 -0.46
C -0.57 0.26 1.21
O 0.49 1.23 1.49
C 0.73 1.45 2.79
O 0.15 0.91 3.70
H 2.16 -2.64 -1.71
H 0.47 -2.73 -2.25
H 1.50 -1.43 -2.84
H 0.61 -1.84 0.03
H 1.74 0.29 0.16
H -2.92 1.08 -0.09
H -1.98 1.49 -1.54
H -1.65 2.33 -0.01
H -0.18 -0.72 1.46
H -1.41 0.49 1.85
H 1.52 2.18 2.91

Transition state (Å), 47 kcal/mol above it:
C 1.50 -1.86 -1.34
C 0.76 -1.01 -0.34
O 1.68 -0.03 0.20
C -0.45 -0.31 -0.98
O -0.77 -0.58 -2.12
N -1.10 0.62 -0.22
C -2.15 1.42 -0.85
C -0.83 0.87 1.18
O 0.46 1.42 1.39
C 1.53 0.08 1.87
O 1.04 -0.83 2.44
H 2.35 -2.33 -0.85
H 0.84 -2.63 -1.73
H 1.85 -1.26 -2.17
H 0.42 -1.62 0.50
H 1.08 0.96 0.41
H -3.12 1.18 -0.42
H -2.16 1.19 -1.91
H -1.94 2.48 -0.70
H -0.92 -0.05 1.77
H -1.57 1.59 1.53
H 2.40 0.69 2.11

Product (Å), at -4 kcal/mol:
C 1.18 -2.14 -1.01
C 0.53 -1.09 -0.15
O 1.54 -0.17 0.34
C -0.48 -0.25 -0.95
O -0.68 -0.51 -2.12
N -1.14 0.73 -0.28
C -2.01 1.62 -1.03
C -0.89 1.10 1.09
O -0.01 2.19 1.21
C 2.17 -0.55 1.47
O 1.93 -1.53 2.11
H 1.89 -2.71 -0.41
H 0.43 -2.81 -1.41
H 1.70 -1.68 -1.85
H 0.05 -1.54 0.71
H 0.82 1.92 0.82
H -3.05 1.47 -0.74
H -1.91 1.41 -2.09
H -1.73 2.65 -0.83
H -0.54 0.24 1.64
H -1.83 1.43 1.52
H 2.93 0.20 1.73

Changing bonds at start, saddle and product (Å; atoms numbered as listed): O3–H16 0.96, 1.17, 2.26; O9–C10 1.34, 1.78, 3.51; O3–C10 3.96, 1.68, 1.34; O9–H16 2.06, 1.25, 0.96